Partners for C=CC(=O)O: lowest computed barriers found (electronic energies, gas phase; relative to separate molecules; closed-shell steps only)

barrier and reaction energy in kJ/mol
methylborane → CBC(C)C(=O)O   -14 ± 2   -150 ± 2
formonitrile oxide → O=C(O)C1C=NOC1   47 ± 2   -176 ± 2
hydroxyborane → CC(BO)C(=O)O   53 ± 2   -157 ± 2
1,3-butadiene → O=C(O)C1CC=CCC1   77 ± 2   -182 ± 2
hydrogen bromide → C=CC(O)(O)Br   83 ± 2   31 ± 2
vinyl alcohol → O=CCCCC(=O)O   91 ± 1   -141 ± 1
methyl vinyl ether → C=CC(=O)OC(C)OC   104 ± 2   -82 ± 2
methanol → COCC=C(O)O   106 ± 1   22 ± 1
hydrogen sulfide → OC(O)=CCS   112 ± 2   11 ± 2
pyrrole → OC(O)=CCn1cccc1   137 ± 3   15 ± 3
water → OCC=C(O)O   138 ± 1   42 ± 1
ethanol → C=CC(O)(O)OCC   166 ± 1   10 ± 1
hydroxylamine → C=CC(O)(O)NO   172 ± 2   3 ± 2
trimethylamine → C/C=C(/O)OCN(C)C   215 ± 9   35 ± 3
trimethylphosphine → CP(C)CCC=C(O)O   248 ± 3   4 ± 3